Calculated start, saddle point and product (gas phase, electronic energies; ±0.5 kcal/mol)

C/C=C/C=C(/C)S → CC/C=C\C(C)=S ([1,5] hydrogen shift)

17
reactant, positions in Å
C 2.922 0.382 0.849
C 1.612 0.104 0.187
C 0.546 0.910 0.262
C -0.745 0.694 -0.396
C -1.487 -0.425 -0.450
C -2.798 -0.472 -1.179
S -1.121 -1.961 0.328
H 2.891 1.317 1.405
H 3.722 0.446 0.111
H 3.191 -0.418 1.540
H 1.544 -0.797 -0.414
H 0.644 1.839 0.816
H -1.183 1.566 -0.871
H -2.990 0.479 -1.671
H -2.795 -1.259 -1.934
H -3.614 -0.686 -0.488
H -0.055 -1.544 1.021

17
transition state, 23.7 kcal/mol above the reactant
C 2.624 0.129 1.211
C 1.485 -0.162 0.268
C 0.661 0.884 -0.172
C -0.581 0.722 -0.803
C -1.369 -0.413 -0.669
C -2.828 -0.330 -1.028
S -0.846 -1.853 0.073
H 2.381 0.959 1.874
H 3.533 0.386 0.664
H 2.850 -0.737 1.829
H 1.686 -0.950 -0.455
H 0.901 1.892 0.158
H -1.086 1.617 -1.147
H -3.090 0.667 -1.380
H -3.069 -1.048 -1.809
H -3.435 -0.580 -0.159
H 0.463 -1.002 0.658

17
product, -0.9 kcal/mol relative to the reactant
C 2.586 0.246 1.363
C 1.433 -0.334 0.553
C 0.579 0.732 -0.052
C -0.629 0.620 -0.639
C -1.439 -0.577 -0.843
C -2.863 -0.287 -1.231
S -0.903 -2.115 -0.702
H 2.218 0.863 2.181
H 3.229 0.865 0.738
H 3.197 -0.548 1.789
H 1.810 -0.981 -0.242
H 0.983 1.738 0.001
H -1.092 1.539 -0.980
H -2.881 0.280 -2.164
H -3.429 -1.205 -1.355
H -3.335 0.336 -0.469
H 0.816 -0.992 1.169

Changing bonds at start, saddle and product (Å; atoms numbered as listed): S7–H17 1.34, 1.67, 2.78; C2–H17 2.49, 1.38, 1.09